Computed reactions, easiest found (electronic energies, gas phase; products apart; ±3 kJ/mol)

Start: CC[C@]1(N)OC(=S)C[C@@H]1C
- CCC(=N)C(C)CC(O)=S: Ea = 186 kJ/mol, energy change +46 kJ/mol
- CC[C@]1(N)OC(S)=C[C@@H]1C: Ea = 285 kJ/mol, energy change +64 kJ/mol  ([1,3] hydrogen shift)
- CCC1=C(C)CC(=S)O1.N: Ea = 321 kJ/mol, energy change +83 kJ/mol  (loss of ammonia)
- CCCC(=S)OC(=N)CC: Ea = 451 kJ/mol, energy change +86 kJ/mol
- CC.CC1CC(=S)OC1=N: Ea = 470 kJ/mol, energy change +78 kJ/mol  (loss of ethane)


Start: C=C=C(CN)C(N)=O
- C=N.CC#CC(N)=O: Ea = 216 kJ/mol, energy change +108 kJ/mol
- C=C=C=C(N)O.C=N: Ea = 241 kJ/mol, energy change +232 kJ/mol
- CC#CCN.N=C=O: Ea = 242 kJ/mol, energy change +73 kJ/mol  (loss of isocyanic acid)
- C=CC1(CN)NC1=O: Ea = 263 kJ/mol, energy change +93 kJ/mol
- C=C=CCN.N=C=O: Ea = 325 kJ/mol, energy change +83 kJ/mol  (loss of isocyanic acid)


Start: C=C(C(O)O)N(C)CC
- CC/[N+](C)=C(\C)C([O-])O: Ea = 150 kJ/mol, energy change +102 kJ/mol  ([1,4] hydrogen shift)
- CCN(C)[C@]1(C)O[C@H]1O: Ea = 160 kJ/mol, energy change +44 kJ/mol
- C=C(C=O)N(C)CC.O: Ea = 183 kJ/mol, energy change +25 kJ/mol  (loss of water)
- C/N=C(\C)C(O)O.C=C: Ea = 229 kJ/mol, energy change +55 kJ/mol  (loss of ethylene)
- C=CN(C)CC.O=CO: Ea = 320 kJ/mol, energy change -3 kJ/mol  (loss of formic acid)


Start: C=C1C(=O)OCN1CS
- CC1=[N+](C[S-])COC1=O: Ea = 110 kJ/mol, energy change +86 kJ/mol  ([1,5] hydrogen shift)
- C=C1C(=O)OC[NH+]1C[S-]: Ea = 168 kJ/mol, energy change +142 kJ/mol  ([1,3] hydrogen shift)
- C=C1C(=O)SCN1CO: Ea = 217 kJ/mol, energy change +3 kJ/mol
- OC1=C2CSCN2CO1: Ea = 239 kJ/mol, energy change +86 kJ/mol
- C=C1N2COC1(O)SC2: Ea = 259 kJ/mol, energy change +104 kJ/mol